Isomers, calculated energies in kcal/mol (gas phase, no zero-point energy; best shapes found; from a machine-learned potential, ±0.5 kcal/mol)

FC1PN=C(Br)S1  0.0
FC1[P-][NH+]=C(Br)S1  16.6
FC1PN1C(=S)Br  25.2
F[S+]1[CH-]PN=C1Br  32.6

CC[C@@](C)([SiH3])[C@@H](C)C=S  0.0
CCC([SiH3])(CC)CC=S  0.4
CC[C@]1([SiH3])C[C@H](S)[C@@H]1C  0.5

CS/C=C(/C)[O-]  0.0
[CH2-]/C(O)=C/SC  30.2
CS/[C-]=C(/C)O  36.2
[CH-]=C(C)OSC  67.0

C/C([O-])=C/CC#N  0.0
C/C(O)=C/[CH-]C#N  14.7
[CH2-]/C(O)=C/CC#N  33.6
C=C([O-])C1CC1=N  44.5